Calculated relative energies of isomers, kcal/mol (gas phase, no zero-point energy; best shapes found; ±0.6 kcal/mol)

C[C@@H]1SC[C@@H]1SN < CCC(C=S)SN < C=CC(CS)SN
0.0, 2.2, 5.4

---

S/N=C(\Cl)CC1CN1 < [S-]/[NH+]=C(\Cl)CC1CN1 < SN/C(Cl)=C/C1CN1 < [CH2-]/[NH+]=C/C/C(Cl)=N/S
0.0, 9.4, 13.0, 22.7

---

C=C/C(C)=C(/SC)C(=C)C < C=C=C(C)C(SC)=C(C)C < C#C/C(C)=C(\SC)C(C)C
0.0, 13.2, 19.7

---

C[SiH2][C@@H]1C(=S)CC[C@@H]1C < C[SiH2]C1=C(S)CCC1C < CCC(C)C(=C=S)[SiH2]C < C=C(S)C([SiH2]C)=C(C)C < C=C(C)C([SiH2]C)C(=C)S
0.0, 1.5, 14.6, 18.4, 21.7

---

NC[C@@H]1CCOCC[C@@H]1N < COCCC(CN)C(C)=N < C=C(N)C(CN)CCOC
0.0, 7.2, 10.9

---

N/C(=C/O)C(=O)O < NC(C=O)C(=O)O < O/C=C1/NC1(O)O < N=C1C(O)C1(O)O
0.0, 0.7, 57.8, 62.5

---

CON(C)CCCC#N ≈ CN(C)OCCCC#N < C[N+](C)([O-])CCCC#N
0.0, 0.0, 9.7

---

CN(C)C(O)CS < C[N+](C)([O-])CCS < C[N+](C)(O)CC[S-] < [CH2-][N+](C)(O)CCS
0.0, 47.2, 49.5, 84.8

---

CNCCN(C)O < CN(C)OCCN < CON(C)CCN < C[N+](C)([O-])CCN < C[N+](C)(O)[CH-]CN
0.0, 0.3, 2.3, 10.1, 50.9

---

CSC(C)(C=S)C(=O)O < CS[C@@]1(C)C(=O)O[C@@H]1S < CS/C(C)=C(/O)OC=S < CSC(C)=C1OC(S)O1
0.0, 6.4, 24.1, 37.7